Loss of propene, calculated (gas phase, electronic energies; products apart, ions in contact; closed-shell steps only)

(barrier, reaction energy; kJ/mol)
- CC(=O)CC(C)[O-] → C=CC.CC(=O)[O-]: 137 ± 1, -75 ± 1
- CCCOC(OCl)=C(C)C → C=CC.CC(C)C(=O)OCl: 166 ± 3, -31 ± 3
- CC([O-])CC#N → C=CC.N#C[O-]: 180 ± 2, -74 ± 2
- CCCOC(=N)CF → C=CC.NC(=O)CF: 205 ± 2, 13 ± 2
- C=CCN(C)CO → C/N=C\O.C=CC: 250 ± 2, 20 ± 2
- CC(C)N(C)/C=C(\Cl)[SiH](C)O → C=CC.CN/C=C(\Cl)[SiH](C)O: 305 ± 3, 66 ± 3